Calculated reaction energies (gas phase, no zero-point energy; reactants and products apart; closed-shell steps only; machine-learned potential, ±0.6 kcal/mol)

**NB[Si]12C=C1C2.O=C1C2=C1C2**
  NB[Si@]12C=C1[C@H]2[C@@]12C[C@@H]1C2=O   reaction energy -63 kcal/mol  (addition)


**CS/C=C(/C)C(C)(C)[SiH3]**
  CS[C@H]1C(C)(C)[C@@]1(C)[SiH3]   reaction energy 3 kcal/mol
  C.CC1=CS[SiH2]C1(C)C   reaction energy -27 kcal/mol  (loss of methane)